Calculated reaction energies (gas phase, electronic energies; reactants and products apart; from a machine-learned potential, ±0.6 kcal/mol)

Reactions of CN(C)[C@]1(F)OC[C@H]1C=O

| product | reaction energy (kcal/mol) |
|---|---|
| C=CC=O.CN(C)C(=O)F | -14.3 |
| C=O.CN(C)/C(F)=C/C=O | 14.3 |
| COC(F)(C=C=O)N(C)C | 1.4 |

* * *

Reactions of C=C(Cl)N(C)P

| product | reaction energy (kcal/mol) |
|---|---|
| C/C(Cl)=[N+](/C)[PH-] | 9.8 |
| C/N=C(\Cl)CP | -9.7 |
| C#CN(C)P.Cl | 35.2 |
| C=C=NC.PCl | 14.5 |

* * *

Reactions of C=CC(C)F.N=C1[C@@H]2N[C@H]12

| product | reaction energy (kcal/mol) |
|---|---|
| C/C(F)=C/C[C@@]1(N)[C@H]2N[C@H]21 | -32.0 |

* * *

Reactions of CN(C=O)C1(N)CO1

| product | reaction energy (kcal/mol) |
|---|---|
| CN(C=O)C(=N)CO | -17.2 |
| C/N=C\O.N=C1CO1 | 37.4 |
| COC(=N)N(C)C=O | -18.8 |
| COC/C(N)=N/C=O | -15.9 |
| CN1[C@H](O)N[C@@]12CO2 | 23.9 |

* * *

Reactions of BCCCNC.CCC1=C2C=[PH]21

| product | reaction energy (kcal/mol) |
|---|---|
| BCCC[NH+](C)[CH-]C1=C(CC)P1 | -16.7 |
| BCC(CNC)CC1=C(CC)P1 | -63.8 |

* * *

Reactions of CC(C)/C(O)=C/NO

| product | reaction energy (kcal/mol) |
|---|---|
| CC(C)C(=O)C=N.O | -34.0 |
| CC(C)C(=O)/C=N/O.[H][H] | 12.1 |